Calculated reactions, lowest barriers found (gas phase, no zero-point energy; relative to separate molecules; products apart, ions in contact)

C=P.N=C=NCCF
1. CPN(C#N)CCF; activation energy 15 ± 1 kcal/mol   ΔE = -36 ± 1 kcal/mol  (addition)
2. N=C(CP)/N=C\CF; activation energy 27 ± 1 kcal/mol   ΔE = -21 ± 1 kcal/mol  (addition)
3. CPN=C=NCCF; activation energy 35 ± 1 kcal/mol   ΔE = -34 ± 1 kcal/mol  (addition)
4. C=P/C(N)=N\CCF; activation energy 53 ± 1 kcal/mol   ΔE = -23 ± 1 kcal/mol  (addition)
N=C=C=C=NCS
1. C=S.N#CC=C=N; activation energy 29 ± 1 kcal/mol   ΔE = -3 ± 1 kcal/mol
2. C=S.N=C=C=C=N; activation energy 45 ± 1 kcal/mol   ΔE = 26 ± 1 kcal/mol
[NH2+]=CC(=O)[S-]
1. N=CC(=O)S; activation energy 2 ± 1 kcal/mol   ΔE = -13 ± 1 kcal/mol  ([1,4] hydrogen shift)
2. NC1SC1=O; activation energy 4 ± 1 kcal/mol   ΔE = -5 ± 1 kcal/mol  (ring closure (ring of 3))
[O+]#CCS
1. C=[SH+].[C-]#[O+]; activation energy 15 ± 1 kcal/mol   ΔE = 10 ± 1 kcal/mol  (dissociation)
2. O=CC=[SH+]; activation energy 47 ± 1 kcal/mol   ΔE = 16 ± 1 kcal/mol  ([1,2] hydrogen shift)
3. [SH+]=C1CO1; activation energy 56 ± 1 kcal/mol   ΔE = 25 ± 1 kcal/mol
4. OC1=[S+]C1; activation energy 77 ± 1 kcal/mol   ΔE = 8 ± 1 kcal/mol
5. C=[S+]C=O; activation energy 83 ± 2 kcal/mol   ΔE = 13 ± 1 kcal/mol
C=C=C/N=C(/C)NN
1. C=C/C=N\[C-](C)[NH+]=N; activation energy 21 ± 1 kcal/mol   ΔE = -3 ± 1 kcal/mol  ([1,6] hydrogen shift)
2. C=C1C=NC(C)N1N; activation energy 67 ± 1 kcal/mol   ΔE = -31 ± 1 kcal/mol
F.O=C1C=C(OC(F)(F)F)C(=O)N1
1. O=C1NC(O)(F)C=C1OC(F)(F)F; activation energy 38 ± 1 kcal/mol   ΔE = 4 ± 1 kcal/mol  (addition)
2. O=C1CC(F)(OC(F)(F)F)C(=O)N1; activation energy 49 ± 1 kcal/mol   ΔE = -12 ± 1 kcal/mol  (addition)
3. O=C1NC(=O)[C@@H](OC(F)(F)F)[C@@H]1F; activation energy 60 ± 1 kcal/mol   ΔE = -6 ± 1 kcal/mol  (addition)